Calculated reactions and barriers (gas phase, no zero-point energy; products apart, ions in contact; ±0.5 kcal/mol)

O=[CH:2]CC([O-])=[NH:1] → O=C(C[C-:2]=O)[NH2:1] ([1,4] hydrogen shift): broken C2–H3; formed N1–H3; activation energy 31.4 kcal/mol, ΔE 25.5 kcal/mol

N=[C:2]([O-])[CH2:1]C=O → N=[C:2]=O.[O-]C=[CH2:1] (dissociation): broken C1–C2; activation energy 31.7 kcal/mol, ΔE 30.9 kcal/mol

O=[CH:3][CH2:1]C([O-])=[NH:2] → O=[CH:3][NH:2]C([O-])=[CH2:1] ([1,3] shift of a group): broken C1–C3; formed N2–C3; activation energy 31.7 kcal/mol, ΔE -0.9 kcal/mol

N=C([CH2:1]C=O)[O-:2] → N=C(/[CH:1]=C/[O-])[OH:2] ([1,3] hydrogen shift): broken C1–H3; formed O2–H3; activation energy 38.2 kcal/mol, ΔE 2.3 kcal/mol

O=C[CH2:1]C([O-])=[NH:2] → O=C(/[CH:1]=C/[O-])[NH2:2] ([1,3] hydrogen shift): broken C1–H3; formed N2–H3; activation energy 38.2 kcal/mol, ΔE -9.2 kcal/mol

C1[C@H]2O[C@:2]([OH:1])([F:3])[C@@H]12 → C1[C@H]2O[C:2](=[O:1])[C@@H]12.[FH:3] (loss of hydrogen fluoride): broken O1–H4, C2–F3; formed F3–H4; activation energy 35.1 kcal/mol, ΔE -0.1 kcal/mol

F[C@:2]1([OH:1])[C@H]2C[C@H]2[O:3]1 → F[C:2]([C@H]1C[C@H]1[OH:3])=[O:1] (rearrangement): broken O1–H4, C2–O3; formed O3–H4; activation energy 42.5 kcal/mol, ΔE -26.5 kcal/mol

O[C@:1]1(F)[O:2][C@@H:3]2C[C@H:4]12 → O/[C:1](F)=[CH:4]\C[CH:3]=[O:2] (rearrangement): broken C1–O2, C3–C4; activation energy 43.2 kcal/mol, ΔE -21.0 kcal/mol

O[C@]1(F)O[C@@H:1]2C[C@H:2]12 → OC1(F)O[C:1]C[CH2:2]1 (rearrangement): broken C1–C2, C1–H3; formed C2–H3; activation energy 58.2 kcal/mol, ΔE 9.2 kcal/mol

O[C@:1]1(F)[O:2][C@@H:3]2C[C@H:4]12 → C1[CH:3]=[CH:4]1.O[C:1](F)=[O:2] (retro-[2+2] cycloaddition): broken C1–C4, O2–C3; activation energy 63.5 kcal/mol, ΔE 15.2 kcal/mol

F[C@@:2]1([OH:1])O[C@@H]2C[C@@H:3]21 → F[C:2](OC1C[CH2:3]1)=[O:1] (rearrangement): broken O1–H4, C2–C3; formed C3–H4; activation energy 69.2 kcal/mol, ΔE -25.6 kcal/mol